Isomers, calculated energies in kcal/mol (gas phase, no zero-point energy; best shapes found)

isomer,energy
C=C(CO)C1(C)N=COCO1,0.0
C=C1CON2COCOC12C,36.0 ± 0.8
C=C1CONCOCOC1=C,57.1 ± 0.8

isomer,energy
C=C1C(=O)NC(=O)C1=O,0.0
O=C1NC(=O)C2=C1CO2,47.2 ± 0.6
O=C1N=C(O)C2=C1CO2,68.8 ± 0.6
O=C1N=C(O)C2=C1OC2,68.9 ± 0.6
[O-]C1=C2OC=C2C(O)=[NH+]1,95.6 ± 0.6

isomer,energy
CNCC1NCCN1CO,0.0
CNC/C=N/CCNCO,10.7 ± 0.7
C=NC(CNC)NCCO,11.1 ± 0.7
CNC/C=N\CCNCO,11.7 ± 0.7
C[NH2+]C[C-]1NCCN1CO,66.8 ± 0.7

isomer,energy
CS(=O)CCC(=O)O,0.0
CS(=O)CC=C(O)O,15.8 ± 0.6
C[S+](O)CCC(=O)[O-],22.9 ± 0.6
C[S+](O)[CH-]CC(=O)O,26.2 ± 0.6
[CH2-][S+](O)CCC(=O)O,28.6 ± 0.6
[CH2-][S+]1CCC(O)(O)O1,31.4 ± 0.6
C[S+]1[CH-]CC(O)(O)O1,46.0 ± 0.6

isomer,energy
CC(=O)C(C)(C#N)CC=O,0.0
CC(=O)CC(C)(C#N)C=O,0.7 ± 0.7
C[C@]1(C#N)C=CO[C@]1(C)O,5.0 ± 0.7
C=C1O[C@H](O)C[C@]1(C)C#N,6.1 ± 0.7
CC(=O)C(C)(C#N)/C=C/O,9.7 ± 0.7
C=C(O)C(C)(C#N)CC=O,14.1 ± 0.7
CC(=O)[C@]1(C)C(=N)[C@@H]1C=O,36.6 ± 0.7

isomer,energy
C/C=C1\CO\C1=C\CC,0.0
C/C=C(/C#CCC)CO,3.3 ± 0.4
CCC1=C=C(CC)OC1,24.1 ± 0.4